Calculated reactions (electronic energies, gas phase; relative to separate molecules; ±0.04 eV)

N#CC(N=O)[OH:1].NC[C@@H]1[O:2][C@@H:3]1[NH2:4] → N#CC(N=O)[OH:1].NCC([OH:2])[CH:3]=[NH:4] (exchange): broken O1-H5, O2-C3, N4-H6; formed O1-H6, H5-O2; activation energy 0.25 eV

NC[C@@H]1O[C@@H]1[NH2:3].O=NC(O)[C:2]#[N:1] → NC[C@@H]1O[C@@H]1[NH:3][C:2]([C@@H](O)N=O)=[NH:1] (addition): broken N3-H4; formed N1-H4, C2-N3; activation energy 2.28 eV